Calculated reactions, lowest barriers found (gas phase, electronic energies; reactants and products apart; closed-shell steps only)

C[C@]1(N)P[C@@H]1N.PC1=NCC=C1

| product | barrier (kcal/mol) | reaction energy (kcal/mol) |
|---|---|---|
| C[C@@]1(N)[C@@H](N)P1[C@H]1CCN=C1P | 39 ± 2 | -23 ± 1 |

C[BH-](C)[S+](C)C(=O)CO

| product | barrier (kcal/mol) | reaction energy (kcal/mol) |
|---|---|---|
| CBSC.CC(=O)CO | 44 ± 1 | -9 ± 1 |
| C[BH-](C)[S+](C)C1(O)CO1 | 60 ± 1 | 23 ± 1 |
| CB(C)O.CSC(C)=O | 89 ± 1 | -48 ± 1 |

CCO/C(=C/F)CN

| product | barrier (kcal/mol) | reaction energy (kcal/mol) |
|---|---|---|
| C=C.NCC(=O)CF | 48 ± 1 | 6 ± 1 |

C/C=C1/CN1[SiH3]

| product | barrier (kcal/mol) | reaction energy (kcal/mol) |
|---|---|---|
| CC1C/C1=N\[SiH3] | 37 ± 2 | -3 ± 1 |
| C=CC1=NC1.[SiH4] | 65 ± 1 | 38 ± 1 |

C[C@]1(F)CCC[C@H]1C(=O)F

| product | barrier (kcal/mol) | reaction energy (kcal/mol) |
|---|---|---|
| C=C1CCCC1C(=O)F.F | 59 ± 1 | 18 ± 1 |
| CC1(F)CCCC1=C=O.F | 59 ± 1 | 31 ± 1 |
| C=CCC(C)(F)/C=C(\O)F | 80 ± 1 | 39 ± 1 |
| C[C@]1(F)CCC[C@]1(F)C=O | 110 ± 1 | 20 ± 1 |

CCOC(=N)N.OC1(F)BCO1

| product | barrier (kcal/mol) | reaction energy (kcal/mol) |
|---|---|---|
| CCOC(=N)N.O=C(F)BCO | 3 ± 1 | -24 ± 1 |